Isomers, calculated energies in kcal/mol (gas phase, electronic energies; best shapes found; machine-learned potential, ±0.7 kcal/mol)

CC(=N)OCc1ccccc1 < C=C(N)OCc1ccccc1 < C=C1C=CC=CC1NC(C)=O
0.0, 12.2, 13.4

CCCC(=O)NCC(F)F < CCCC(=N)OCC(F)F < CC/C=C(/N)OCC(F)F
0.0, 18.6, 32.9